Calculated barriers (electronic energies, gas phase; relative to separate molecules; closed-shell steps only)

C[O:3][CH:2]1CCCC[CH2:1]1>>C1CC[CH:2]=[CH:1]C1.C[OH:3]
broken C1–H4, C2–O3; formed O3–H4
barrier 319 ± 1 kJ/mol

C1CC[CH:1]([O:2][CH3:3])CC1>>C1CC[CH2:1]CC1.[O:2]=[CH2:3]
broken C1–O2, C3–H4; formed C1–H4
barrier 371 ± 8 kJ/mol

C[O:4][CH:3]1CCC[CH2:1][CH2:2]1>>C[O:4][CH2:2][CH:3]1CCC[CH2:1]1
broken C1–C2, C3–O4; formed C1–C3, C2–O4
barrier 435 ± 2 kJ/mol

F/[N:3]=[C:4](\Cl)SCl.N=COC(=[CH2:1])[CH3:2]>>N=COC([CH2:1][C:4](Cl)(SCl)[NH:3]F)=[CH2:2]
broken C2–H5; formed C1–C4, H5–N3
barrier 129 ± 4 kJ/mol